Calculated reactions, lowest barriers found (gas phase, electronic energies; relative to separate molecules; machine-learned potential, ±4 kJ/mol)

C1=CCC=C1.Clc1ccccc1
→ Cl[C@]12C=C[C@H](C=C1)[C@@H]1CC=C[C@@H]12: barrier 135 kJ/mol   energy change 11 kJ/mol
→ ClC1=C[C@@H]2C=C[C@H]1[C@H]1CC=C[C@@H]21: barrier 137 kJ/mol   energy change 14 kJ/mol
→ Cl[C@]12C=C[C@H](C=C1)[C@@H]1C=CC[C@@H]12: barrier 139 kJ/mol   energy change 10 kJ/mol
→ ClC1=C[C@@H]2C=C[C@H]1[C@H]1C=CC[C@@H]21: barrier 139 kJ/mol   energy change 13 kJ/mol
→ Clc1cccc(C2C=CCC2)c1: barrier 198 kJ/mol   energy change -88 kJ/mol

C1=CCC=C1.Sc1ccccc1
→ S=C1C=CC=C[C@@H]1[C@@H]1C=CCC1: barrier 104 kJ/mol   energy change 12 kJ/mol
→ S=C1C=CC=CC1C1CC=CC1: barrier 123 kJ/mol   energy change 15 kJ/mol
→ SC1=C[C@@H]2[C@H](C=C1)[C@@H]1C=C[C@H]2C1: barrier 142 kJ/mol   energy change 20 kJ/mol
→ S[C@]12C=C[C@H](C=C1)[C@@H]1C=CC[C@@H]12: barrier 143 kJ/mol   energy change 17 kJ/mol
→ S[C@@]12C=CC=C[C@@H]1[C@@H]1C=C[C@H]2C1: barrier 153 kJ/mol   energy change 19 kJ/mol
→ SC1=CC(C2C=CC=C2)CC=C1: barrier 190 kJ/mol   energy change 43 kJ/mol
→ Sc1ccc(C2C=CCC2)cc1: barrier 196 kJ/mol   energy change -87 kJ/mol
→ Sc1cccc(C2C=CCC2)c1: barrier 199 kJ/mol   energy change -88 kJ/mol
→ C1=CCC(Sc2ccccc2)C1: barrier 199 kJ/mol   energy change -78 kJ/mol
→ SC1=CCC=CC1C1=CCC=C1: barrier 261 kJ/mol   energy change 27 kJ/mol
→ SC1(C2CC=CC2)C=C=CC=C1: barrier 445 kJ/mol   energy change 243 kJ/mol

C=[N+]=[N-].CC(=O)Oc1ccccc1
→ CC(=O)OC1=C[C@@H]2CN=N[C@@H]2C=C1: barrier 113 kJ/mol   energy change -17 kJ/mol